Calculated relative energies of isomers, kJ/mol (gas phase, electronic energies; best shapes found; machine-learned potential)

isomer,energy
C/C=C(/S)S[BH2-]C#[O+],0
B[C@@H]1O[C@H](C)C(=S)S1,88 ± 2
CC1OC2[BH2-][S+]2C1=S,90 ± 2
CC(S)C1=[S+][BH2-]C1=O,97 ± 3
B[C@@]1(S)C(=S)O[C@@H]1C,132 ± 2
C[C@@H]1O[C@]12[BH2-]SC2=[SH+],141 ± 2
C[C@@H]1O[C@@]12[BH2-]SC2=[SH+],150 ± 2
CC1OC23[BH2-][S+]2C13S,158 ± 2

---

isomer,energy
Cc1cc[nH]c1N=O,0
CC1=C(N=O)N=CC1,92 ± 9
CC1=CCN=C1N=O,95 ± 9

---

isomer,energy
C#CC(C=O)=C(CC)CC,0
C#C/C(=C/O)C1(CC)CC1,59 ± 2
CC[C@@]12C[C@@H]1C=C=C2CO,235 ± 9

---

isomer,energy
CC(C)=C(Cl)C(C)(F)Cl,0
C/C(Cl)=C(\Cl)C(C)(C)F,5 ± 3
CC1(C)C(C)(F)C1(Cl)Cl,54 ± 3